Calculated relative energies of isomers, kcal/mol (gas phase, no zero-point energy; best shapes found; from a machine-learned potential)

CC(=O)/C=C/C(C=O)P(C)C  0.0
CC(=O)C/C=C(\C=O)P(C)C  1.4 ± 0.8
C/C(O)=C/C=C(\C=O)P(C)C  3.8 ± 0.8
CC(O)=C=CC(C=O)P(C)C  24.8 ± 0.8

CSC1CC(S)=CO1  0.0
CSC[C@@H]1S[C@@H]1C=O  0.0
CS/C=C/C(S)=C/O  1.7 ± 0.6
CS/C=C/C(S)C=O  4.0 ± 0.6
CS/C=C/[C@@H]1S[C@@H]1O  7.4 ± 0.6
C/[S+]=C/C=C(/S)C[O-]  51.2 ± 0.6

BrC1CC=NO1  0.0
BrC1C=NOC1  3.2 ± 0.4
BrCC1C=NO1  24.7 ± 0.4
BrCC1[C]NO1  63.8 ± 0.4

C1=C(C2CCC2)COC1  0.0
C=CC(C=O)C1CCC1  0.6 ± 0.4
C=C/C(=C/O)C1CCC1  5.0 ± 0.4

C/C=C1/NC(=S)CC1C  0.0
C/C=C1/SC(=N)CC1C  8.0 ± 0.6
CC1=CC(C)C=C(N)S1  12.9 ± 0.6
CC#CC(C)CC(N)=S  28.5 ± 0.6
CC#CC(C)/C=C(\N)S  46.0 ± 0.6
C=C(N)SC(C)=C=CC  47.0 ± 0.6
CC#CC(C)/C=C(/[NH3+])[S-]  65.8 ± 0.6
CC1=C=C(C)C(N)(S)C1  75.2 ± 0.6

O=CC(F)/C=C/c1ccncc1  0.0
O=C/C(F)=C\Cc1ccncc1  0.1 ± 0.8
O/C=C(F)\C=C\c1ccncc1  3.5 ± 0.8
F[C@@H]1[C@H]2C=C3C=CN=C[C@H]3O[C@@H]12  37.9 ± 0.8
O=C1[C@@H](F)[C@@H]1/C=C1/C=CN=CC1  54.4 ± 0.8